Loss of propene: 10 computed examples (electronic energies, gas phase; products apart; closed-shell steps only; from a machine-learned potential, ±2 kJ/mol)

reaction energy in kJ/mol
C=C=C(N)SC(C)C | C=CC.C=CC(N)=S | -23
C=CCC(=N)N1C[SiH2]C1 | C=CC.N#CN1C[SiH2]C1 | +80
CC(C)N(C)C(=O)CF | C/N=C(/O)CF.C=CC | +141
C=CC(O)(F)CCC | C/C=C(/O)F.C=CC | +117
C=CCC1(C)CCCCC1 | C=CC.CC1=CCCCC1 | +84
C=CC(O)(F)CCC | C/C=C(\O)F.C=CC | +115
CCCC1(C=N)CC1 | C=CC.NC=C1CC1 | +163
CC(C)N(C)C(=O)CF | C/N=C(\O)CF.C=CC | +134
C=CC[C@H]1C[C@H]1/C=C/N(C)C | C=CC.CN(C)/C=C/C1C=C1 | +203
CCCC(=O)C(C)(F)NCC | C=CC.CCNC(C)(F)C=O | +128